Lowest calculated barriers found (gas phase, electronic energies; products apart; closed-shell steps only)

product, barrier, reaction energy (kJ/mol)

Reactions of CS(=O)(=O)CCC[N+](=O)[O-]
C=CCS(C)(=O)=O.O=NO	222 ± 3	79 ± 3
CS(=O)([O-])=CCC[N+](=O)O	268 ± 9	236 ± 9
CS(=O)(=O)CCCON=O	274 ± 3	10 ± 3

* * *

Reactions of CCCc1ccncc1
C=C.C=C1C=CN=CC1	318 ± 3	240 ± 3
C1=NCC=C2CCCC12	404 ± 3	82 ± 3
CCCC1=C=CN=CC1	468 ± 3	315 ± 3
C1=C[C@@H]2CCC[C@H]2C=N1	533 ± 3	98 ± 3

* * *

Reactions of CCCCF
C=CCC.F	263 ± 2	55 ± 2
CC1CC1.F	356 ± 2	79 ± 2
CCC(C)F	357 ± 2	-19 ± 1
C=CC.CF	393 ± 2	110 ± 1
C1CCC1.F	401 ± 2	78 ± 2
C=C.CCF	441 ± 2	106 ± 2
CC/C=C\F.[H][H]	467 ± 2	151 ± 1
C/C=C\CF.[H][H]	517 ± 2	157 ± 1

* * *

Reactions of CSCCCC(=O)N=[N+]=[N-]
CSCCCc1nnno1	81 ± 3	58 ± 3
CSCCCN=C=O.N#N	116 ± 3	-216 ± 3
CSCCC=C=O.[N-]=[N+]=N	256 ± 3	151 ± 3

* * *

Reactions of CC(C)(C)CCCO[N+](=O)[O-]
CC(C)(C)CCC=O.O=NO	194 ± 3	-74 ± 3
C=CCC(C)(C)C.O=[N+]([O-])O	204 ± 3	71 ± 3

* * *

Reactions of CC#CCCCB(O)O
C=C=CC.C=CB(O)O	229 ± 3	111 ± 3
CC1=C(B(O)O)CCC1	281 ± 3	-120 ± 3
C=CCC#CC.OBO	291 ± 3	143 ± 3
CC1=CCCCB(O)O1	328 ± 3	-88 ± 3
CC1=C(O)CCCB1O	356 ± 3	1 ± 3